Easiest reactions found, calculated (electronic energies, gas phase; relative to the pair in contact; products in contact)

O=C/C=C/[N+](=O)[O-].[BH4-]
- B.O=CCC=[N+]([O-])[O-]: activation energy 25 ± 2 kJ/mol   energy change 12 ± 2 kJ/mol  (hydrogen transfer between molecules)
- B.O=[N+]([O-])C/C=C/[O-]: activation energy 30 ± 2 kJ/mol   energy change 1 ± 2 kJ/mol  (hydrogen transfer between molecules)
- B.O=[N+]([O-])C/C=C\[O-]: activation energy 46 ± 3 kJ/mol   energy change 1 ± 2 kJ/mol  (hydrogen transfer between molecules)

CC(=O)/C=C/[N+](=O)[O-].[BH4-]
- B.CC(=O)CC=[N+]([O-])[O-]: activation energy 24 ± 3 kJ/mol   energy change 13 ± 3 kJ/mol  (hydrogen transfer between molecules)
- B.C/C([O-])=C/C[N+](=O)[O-]: activation energy 49 ± 3 kJ/mol   energy change 9 ± 3 kJ/mol  (hydrogen transfer between molecules)
- [BH3-]C(C)(O)/C=C/[N+](=O)[O-]: activation energy 147 ± 3 kJ/mol   energy change -105 ± 3 kJ/mol  (addition)
- BON([O-])/C=C/C(C)=O.[H][H]: activation energy 178 ± 9 kJ/mol   energy change -90 ± 3 kJ/mol

O=C(O)C/C=C/[N+](=O)[O-].[Cl-]
- Cl.O=[N+]([O-])/C=C/C=C(\[O-])O: activation energy 38 ± 3 kJ/mol   energy change 33 ± 3 kJ/mol  (hydrogen transfer between molecules)
- O=C(O)C/C=C\Cl.O=N[O-]: activation energy 195 ± 3 kJ/mol   energy change 81 ± 3 kJ/mol  (substitution at carbon)
- C=CC=[N+]([O-])[O-].O=C(O)Cl: activation energy 201 ± 3 kJ/mol   energy change 115 ± 3 kJ/mol  (substitution at carbon)